Calculated reactions, lowest barriers found (gas phase, no zero-point energy; reactants and products apart; closed-shell steps only)

Start: CCC1(O)CO1.NCSC#CCl
* CCC1(O/C(=C/Cl)SCN)CO1, activation energy 198 ± 4 kJ/mol, ΔE = -129 ± 4 kJ/mol  (addition)
* CC[C@]1(O)C[C@@](Cl)([C]SCN)O1, activation energy 226 ± 4 kJ/mol, ΔE = -63 ± 4 kJ/mol

---

Start: C=CC(C)C(C)(C)F
* C=CC(C)C(=C)C.F, activation energy 238 ± 2 kJ/mol, ΔE = 73 ± 2 kJ/mol  (loss of hydrogen fluoride)
* C=CC(C)=C(C)C.F, activation energy 248 ± 2 kJ/mol, ΔE = 57 ± 2 kJ/mol  (loss of hydrogen fluoride)
* C/C=C/C.C=C(C)F, activation energy 266 ± 2 kJ/mol, ΔE = 100 ± 2 kJ/mol
* CC(C)(F)C1CCC1, activation energy 359 ± 9 kJ/mol, ΔE = 9 ± 2 kJ/mol
* C[C@H]1C[C@](C)(F)[C@@H]1C, activation energy 408 ± 2 kJ/mol, ΔE = 4 ± 2 kJ/mol
* C[C@H]1CCC[C@@]1(C)F, activation energy 440 ± 2 kJ/mol, ΔE = -70 ± 2 kJ/mol
* C=C(C)F.C=CCC, activation energy 447 ± 2 kJ/mol, ΔE = 110 ± 2 kJ/mol

---

Start: C=c1osc(=S)c1=C.O=C=C=NO
* C=C1OSC(=S)C12C/C(=N\O)C2=O, activation energy 5 ± 4 kJ/mol, ΔE = -189 ± 4 kJ/mol  ([2+2] cycloaddition)
* C=C1OSC(=S)C12CC(=O)/C2=N/O, activation energy 33 ± 4 kJ/mol, ΔE = -184 ± 4 kJ/mol  ([2+2] cycloaddition)
* C=C1OSC2(SC(=O)/C2=N\O)C1=C, activation energy 43 ± 4 kJ/mol, ΔE = -191 ± 4 kJ/mol  ([2+2] cycloaddition)

---

Start: C=CC(C)OC(=O)N=O
* C/C=C\COC(=O)N=O, activation energy 160 ± 9 kJ/mol, ΔE = 7 ± 9 kJ/mol  ([3,3] sigmatropic shift)
* C=CC(C)=O.O=C=NO, activation energy 183 ± 9 kJ/mol, ΔE = 5 ± 9 kJ/mol
* C=CC=C.O=NC(=O)O, activation energy 186 ± 9 kJ/mol, ΔE = 69 ± 9 kJ/mol  (loss of butadiene)
* C[C@H]1OC2=NOC[C@@H]1O2, activation energy 264 ± 9 kJ/mol, ΔE = 106 ± 9 kJ/mol

---

Start: O=C1CNCOC1OCBr
* C=NCC(=O)C(O)OCBr, activation energy 214 ± 3 kJ/mol, ΔE = 46 ± 3 kJ/mol
* O=CBr.OC1=COCNC1, activation energy 227 ± 3 kJ/mol, ΔE = 67 ± 3 kJ/mol
* O=CNC/C(O)=C/OCBr, activation energy 286 ± 3 kJ/mol, ΔE = -21 ± 3 kJ/mol
* O[C@]12CN1CO[C@H]2OCBr, activation energy 288 ± 3 kJ/mol, ΔE = 82 ± 3 kJ/mol
* C=C(O)C(OC=N)OCBr, activation energy 338 ± 3 kJ/mol, ΔE = 51 ± 3 kJ/mol
* OC1=C(OCBr)OCNC1, activation energy 359 ± 3 kJ/mol, ΔE = 30 ± 3 kJ/mol  ([1,3] hydrogen shift)
* O=CC(=O)CNCOCBr, activation energy 376 ± 3 kJ/mol, ΔE = 43 ± 3 kJ/mol
* C=NCOC(C=O)OCBr, activation energy 403 ± 9 kJ/mol, ΔE = 101 ± 3 kJ/mol